Isomers by computed energy, kcal/mol (gas phase, no zero-point energy; best shapes found; machine-learned potential, ±0.4 kcal/mol)

isomer,energy
CC1CCCCC1=O,0.0
CCC1CCCC1=O,3.7
C[C@H]1[C@@H]2CCC[C@]12O,25.5
CCC[C@@H]1C(=O)[C@H]1C,44.4

isomer,energy
CC(O)(F)NCl,0.0
CC(F)(Cl)NO,16.9
CC(O)(Cl)NF,26.1
CC(F)(Cl)[NH2+][O-],40.9

isomer,energy
O=c1[nH]cc[nH]1,0.0
Oc1ncc[nH]1,8.6
O=C1N=CCN1,10.0
N/C=C\N=C=O,19.4
OC1=NCC=N1,19.6
OC1N=CC=N1,32.9
[OH2+]c1ncc[n-]1,72.0

isomer,energy
C=C(C)C(C)C#CC,0.0
C=C=CC(C)(C)C=C,4.2
C=C1C(=C(C)C)C1C,11.7
C=C=C1C(C)C1(C)C,15.8
CC1CC#CC1(C)C,46.9

isomer,energy
O=C1C[C@H]2COC[C@@H]2C1,0.0
C[C@]12COC[C@H]1C=CO2,6.1
O[C@H]1CC2=COC[C@H]2C1,9.9
OC1CC2=C(COC2)C1,10.0
C=C(C)C(C=O)CC=O,10.5
C=C1COCC1CC=O,14.8
C=C1COCC1/C=C/O,22.3

isomer,energy
C1=CN[C@H]2CCC[C@H]2N1,0.0
CCCC1C=NC=CN1,9.2
C1=C\NCCCC\C=N/1,18.5

isomer,energy
OC1=C/C(=C\F)C=C1,0.0
O=C1C=C2C[C@H]2[C@H]1F,41.8
O=C=CC1=CC1CF,44.8
O/C(C=C1C=C1)=C\F,58.5
OC1=CC2=C[C@H]2[C@H]1F,61.0

isomer,energy
CC1=C(O)CC(O)C1=O,0.0
CC1=C(O)C(O)CC1=O,0.1
C[C@H]1C(=O)C[C@H](O)C1=O,2.3
CC(=C=O)C(=O)C(C)O,13.6
C/C(O)=C(/C)C(=O)C=O,19.6
CC1=C(O)C(O)C=C1O,19.7

isomer,energy
CCCC(=N)C[SiH3],0.0
NC1(C[SiH3])CCC1,11.3
NCC1([SiH3])CCC1,16.8

isomer,energy
N#CNCBr,0.0
N=C=NCBr,3.9
C=NC(=N)Br,9.2
N=C/N=C/Br,9.6